Easiest reactions found, calculated (gas phase, no zero-point energy; reactants and products apart; closed-shell steps only; from a machine-learned potential)

# C=C1ON(C)S1.C[C@@H]1N[C@H]1NO

| product | barrier (kcal/mol) | reaction energy (kcal/mol) |
|---|---|---|
| C=C([S-])ON(C)C(NO)/[NH+]=C/C | 62 ± 2 | -12 ± 1 |


# CP/C(C)=C1\SCCC1=O

| product | barrier (kcal/mol) | reaction energy (kcal/mol) |
|---|---|---|
| C=C(PC)C1=C(O)CCS1 | 34 ± 1 | 11 ± 1 |
| CP/C(C)=C1\SCC=C1O | 71 ± 1 | 11 ± 1 |
| C=C(PC)[C@@]12O[C@@H]1CCS2 | 81 ± 1 | 26 ± 1 |
| C=CC(=O)C(=S)C(C)PC | 86 ± 1 | 21 ± 1 |


# C=N[C@@H](O)[C@@]1(C)CC1=C

| product | barrier (kcal/mol) | reaction energy (kcal/mol) |
|---|---|---|
| CC1=C(CC/N=C/O)C1 | 39 ± 1 | 0 ± 1 |
| C=C1CC1(C)C=O.C=N | 46 ± 1 | 12 ± 1 |
| C=NC=O.CC1=C(C)C1 | 52 ± 1 | 23 ± 1 |
| C/N=C/O.C=C1C=C1C | 57 ± 1 | 29 ± 1 |
| C=CC[C@@]1(C)O[C@@H]1N=C | 64 ± 1 | -8 ± 1 |
| C=CCC(=C)C(O)N=C | 67 ± 1 | -13 ± 1 |


# CNCCC(OO)C(=O)F

| product | barrier (kcal/mol) | reaction energy (kcal/mol) |
|---|---|---|
| CN1CC[C@@H](OO)[C@@]1(O)F | 29 ± 1 | -2 ± 1 |
| CNCCC(=O)C(=O)F.O | 54 ± 2 | -53 ± 1 |
| CNCCC(=C=O)OO.F | 69 ± 1 | 37 ± 1 |


# CSC(C)(CS)C(=N)C=C=O

| product | barrier (kcal/mol) | reaction energy (kcal/mol) |
|---|---|---|
| CSC1(C)CSC(=O)CC1=N | 45 ± 1 | -23 ± 1 |
| CSC1(C)CSCC1=N.[C-]#[O+] | 51 ± 1 | -13 ± 1 |
| C=C(CS)SC.N=C=CC=O | 79 ± 1 | 33 ± 1 |
| C=S.CSC(C)C(=N)C=C=O | 82 ± 1 | 30 ± 1 |


# C/N=C(\CCO)CCC#N

| product | barrier (kcal/mol) | reaction energy (kcal/mol) |
|---|---|---|
| C=C(CCC#N)NC.C=O | 45 ± 1 | 21 ± 1 |
| CNC1(CCC#N)CCO1 | 62 ± 1 | 8 ± 1 |
| C=NC(=C)CCC#N.CO | 78 ± 2 | 27 ± 1 |
| C/N=C/CCC#N.C=CO | 80 ± 2 | 21 ± 1 |
| C/N=C(\C)CCC#N.C=O | 92 ± 1 | 17 ± 1 |
| C=NC1(CCO)CCC=N1 | 110 ± 2 | 4 ± 1 |


# C=C1NC2C=C2O1

| product | barrier (kcal/mol) | reaction energy (kcal/mol) |
|---|---|---|
| C=C=N.O=C1C=C1 | 20 ± 1 | -10 ± 1 |
| C=c1cnc(=C)o1 | 54 ± 1 | -78 ± 1 |


# C/N=C(/CC(C)C)C(C)(C)C

| product | barrier (kcal/mol) | reaction energy (kcal/mol) |
|---|---|---|
| C.C=NC(CC(C)C)=C(C)C | 83 ± 1 | 14 ± 1 |


# C=C1CCC2(CC)CC2=N1

| product | barrier (kcal/mol) | reaction energy (kcal/mol) |
|---|---|---|
| [C-]#[N+]C(=C)CCC(=C)CC | 32 ± 1 | -9 ± 1 |
| C=C1N=C2CCC1(CC)C2 | 51 ± 2 | 11 ± 1 |


# C=C1CC(CC)N(N)C1

| product | barrier (kcal/mol) | reaction energy (kcal/mol) |
|---|---|---|
| C=C(C)CN(N)/C=C/C | 73 ± 1 | 14 ± 1 |
| C=C(CN)C/N=C/CC | 86 ± 2 | -7 ± 1 |
| C=C(CCCC)CN=N | 108 ± 1 | 9 ± 1 |


# CN1C(=O)[C@@H](F)[C@@H]1S

| product | barrier (kcal/mol) | reaction energy (kcal/mol) |
|---|---|---|
| C/N=C(\O)C(F)C=S | 51 ± 1 | 10 ± 1 |


# O=C(O)O/C=C1\CO1

| product | barrier (kcal/mol) | reaction energy (kcal/mol) |
|---|---|---|
| O/C=C1\CO1.O=C=O | 43 ± 1 | -3 ± 1 |